Calculated reactions, lowest barriers found (gas phase, electronic energies; reactants and products apart; machine-learned potential)

Start: CCO[C@@]1(Br)S[C@H]1O

| product | barrier (eV) | reaction energy (eV) | kind |
|---|---|---|---|
| CCOC(S)(Br)C=O | 1.39 ± 0.02 | -0.14 ± 0.02 |  |
| CCOC(Br)C(O)=S | 2.15 ± 0.02 | -0.48 ± 0.02 |  |
| CCSC(O)C(=O)Br | 2.47 ± 0.03 | -0.85 ± 0.02 |  |
| CCO.O=CS[C]Br | 2.89 ± 0.02 | +2.52 ± 0.02 | loss of ethanol |

Start: C=C1SC1(C)F.CN1SCC1O

| product | barrier (eV) | reaction energy (eV) | kind |
|---|---|---|---|
| CN1SC[C@@H]1O[C@@]1(C)S[C@@]1(C)F | 2.34 ± 0.04 | -0.98 ± 0.04 | addition |

Start: NC(N)=C(O)O.NC=C=CN

| product | barrier (eV) | reaction energy (eV) | kind |
|---|---|---|---|
| N/C=C\C(N)C(N)(N)C(=O)O | 0.19 ± 0.03 | -2.77 ± 0.03 | addition |
| N/C=C/C(N)C(N)(N)C(=O)O | 0.20 ± 0.03 | -2.70 ± 0.03 | addition |
| NC#CC(N)C(N)(N)C(O)O | 1.84 ± 0.04 | -0.98 ± 0.03 | addition |

Start: C[N+](C)([O-])CCCO

| product | barrier (eV) | reaction energy (eV) | kind |
|---|---|---|---|
| C=CCO.CN(C)O | 1.30 ± 0.02 | +0.49 ± 0.02 |  |
| CN(C)C(O)CCO | 2.11 ± 0.03 | -1.91 ± 0.02 |  |
| C=C.C=O.CN(C)O | 2.50 ± 0.02 | +1.35 ± 0.02 |  |
| COCCCN(C)O | 2.79 ± 0.03 | -0.28 ± 0.02 |  |
| CON(C)CCCO | 2.79 ± 0.03 | -0.25 ± 0.03 | [1,2] shift of a group |

Start: C[C@@H]1C(=O)[Si@@H]1C

| product | barrier (eV) | reaction energy (eV) | kind |
|---|---|---|---|
| C/C=[SiH]\C.[C-]#[O+] | 0.61 ± 0.02 | -0.03 ± 0.02 | retro-[2+1] cycloaddition |
| C=[SiH]/C(O)=C/C | 1.83 ± 0.02 | +0.25 ± 0.02 |  |

Start: CNC=N

| product | barrier (eV) | reaction energy (eV) | kind |
|---|---|---|---|
| C/N=C/N | 2.07 ± 0.01 | +0.01 ± 0.01 | [1,3] hydrogen shift |
| C#N.CN | 2.87 ± 0.01 | +0.74 ± 0.01 | loss of hydrogen cyanide |
| CN.[C-]#[NH+] | 3.85 ± 0.01 | +1.40 ± 0.01 | loss of methylamine |
| CNC#N.[H][H] | 4.61 ± 0.01 | +1.28 ± 0.01 | loss of hydrogen |